Computed reactions and barriers (electronic energies, gas phase; relative to the pair in contact; products in contact; from a machine-learned potential)

reactant: CCOC(=O)[O:1][CH3:2].[O-][N+]([O-])=[CH2:3]
product: CCOC(=O)[O-:1].O=[N+]([O-])[CH2:3][CH3:2]
bonds: broken O1-C2; formed C2-C3
barrier: 18 ± 1 kcal/mol
reaction energy: -37 ± 1 kcal/mol

reactant: C=[N+]([O-])[O-:3].CCOC(=O)[O:1][CH3:2]
product: C=[N+]([O-])[O:3][CH3:2].CCOC(=O)[O-:1]
bonds: broken O1-C2; formed C2-O3
barrier: 19 ± 1 kcal/mol
reaction energy: -3 ± 1 kcal/mol

reactant: C=[N+]([O-])[O-:4].COC(=O)[O:2][CH2:1][CH3:3]
product: C=[N+]([O-])[OH:4].COC([O-])=[O:2].[CH2:1]=[CH2:3]
bonds: broken C1-O2, C3-H5; formed H5-O4
barrier: 35 ± 1 kcal/mol
reaction energy: -6 ± 1 kcal/mol

reactant: COC(=O)[O:2][CH2:1]C.[O-][N+]([O-])=[CH2:3]
product: COC([O-])=[O:2].C[CH2:1][CH2:3][N+](=O)[O-]
bonds: broken C1-O2; formed C1-C3
barrier: 46 ± 1 kcal/mol
reaction energy: -36 ± 1 kcal/mol

reactant: C=[N+]([O-])[O-:3].COC(=O)[O:2][CH2:1]C
product: C=[N+]([O-])[O:3][CH2:1]C.COC([O-])=[O:2]
bonds: broken C1-O2; formed C1-O3
barrier: 56 ± 1 kcal/mol
reaction energy: -7 ± 1 kcal/mol

reactant: C#C[CH:1]=S(=O)([O-])[CH3:2].[OH2:3]
product: C#C[CH2:1]S(=O)([O-])=[CH2:2].[OH2:3]
bonds: broken C2-H5, H4-O3; formed C1-H4, H5-O3
barrier: 21 ± 1 kcal/mol
reaction energy: 11 ± 1 kcal/mol

reactant: C#C[CH:1]=[S:2](C)(=O)[O-].[OH2:3]
product: C#C[CH2:1][OH:3].C[S:2](=O)[O-]
bonds: broken C1-S2, H4-O3; formed C1-H4, C1-O3
barrier: 48 ± 1 kcal/mol
reaction energy: 7 ± 1 kcal/mol

reactant: O=[S:2]([O-])(=CC#[CH:1])[CH3:3].[OH2:4]
product: O=[S:2]([O-])C=C=[CH2:1].[CH3:3][OH:4]
bonds: broken S2-C3, O4-H5; formed C1-H5, C3-O4
barrier: 91 ± 2 kcal/mol
reaction energy: -1 ± 1 kcal/mol

reactant: CO[CH2:4][Br:2].C[N+:3](C)=[CH2:1]
product: CO[CH2:4][N+:3](C)(C)[CH2:1][Br:2]
bonds: broken Br2-C4; formed C1-Br2, N3-C4
barrier: 34 ± 1 kcal/mol
reaction energy: -5 ± 1 kcal/mol

reactant: CO[CH2:2]Br.C[N+](C)=[CH2:1]
product: C/[O+]=[C:2](\Br)[CH2:1]N(C)C.[H:3][H:4]
bonds: broken C2-H3, C2-H4; formed C1-C2, H3-H4
barrier: 91 ± 1 kcal/mol
reaction energy: 43 ± 1 kcal/mol

reactant: C=[N+:1](C)[CH3:2].CO[CH2:3]Br
product: C=[N+:1](C)[CH:3](Br)OC.[CH4:2]
bonds: broken N1-C2, C3-H4; formed N1-C3, C2-H4
barrier: 95 ± 1 kcal/mol
reaction energy: 13 ± 1 kcal/mol

reactant: C[N+](C)=[CH2:1].C[O:3][CH2:2]Br
product: C[N+](C)=[CH:1][CH2:2]Br.C[OH:3]
bonds: broken C1-H4, C2-O3; formed C1-C2, H4-O3
barrier: 97 ± 1 kcal/mol
reaction energy: -7 ± 1 kcal/mol